Computed activation energies (gas phase, electronic energies; relative to separate molecules; machine-learned potential, ±0.9 kcal/mol)

From CN(C)/C=C/c1ccco1.[N-]=[N+]=N
- CN(C)/C=C/C1=C[C@@H]2NN=N[C@@H]2O1: barrier 26 kcal/mol  ([3+2] cycloaddition)
- CN(C)/C=C/C1=C[C@@H]2N=NN[C@@H]2O1: barrier 28 kcal/mol  ([3+2] cycloaddition)
- CN(C)/C=C/[C@@]12NN=N[C@@H]1C=CO2: barrier 30 kcal/mol  ([3+2] cycloaddition)
- CN(C)CC(N=[N+]=[N-])c1ccco1: barrier 35 kcal/mol  (addition)
- CN(C)/C=C/[C@@H]1OC=C[C@H]1N=[N+]=[N-]: barrier 35 kcal/mol  (addition)